Calculated reactions (gas phase, electronic energies; products apart; closed-shell steps only)

CC(C(C)(C)O[CH:2]=[O:3])[NH2:1] → C[C@@H]1C(C)(C)O[C@H:2]([OH:3])[NH:1]1 (rearrangement): broken N1–H4; formed N1–C2, O3–H4; activation energy 165 ± 3 kJ/mol   ΔE = +6 ± 3 kJ/mol

CC(C(C)(C)O[CH:2]=[O:3])[NH2:1] → C[C@@H]1C(C)(C)O[C@@H:2]([OH:3])[NH:1]1 (rearrangement): broken N1–H4; formed N1–C2, O3–H4; activation energy 167 ± 3 kJ/mol   ΔE = +6 ± 3 kJ/mol

CC(N)[C:1](C)([CH3:2])[O:3]C=[O:4] → C(=[O:3])[OH:4].CC(N)[C:1](C)=[CH2:2] (loss of formic acid): broken C1–O3, C2–H5; formed O4–H5; activation energy 181 ± 3 kJ/mol   ΔE = +69 ± 3 kJ/mol

CC(N)C(C)(C)[O:1][CH:2]=O → CC(N)C(C)(C)[OH:1].[O+]#[C-:2] (loss of carbon monoxide): broken O1–C2, C2–H3; formed O1–H3; activation energy 290 ± 3 kJ/mol   ΔE = +32 ± 3 kJ/mol

CC(C)(O[CH:2]=[O:3])C(N)[CH3:1] → CC1(C)O[C@H:2]([OH:3])[CH2:1][C@H]1N (rearrangement): broken C1–H4; formed C1–C2, O3–H4; activation energy 371 ± 3 kJ/mol   ΔE = +8 ± 3 kJ/mol

CC(C)(C(N)[CH3:1])[O:2][CH:3]=O → CC(C)(C(N)[CH2:1][CH:3]=O)[OH:2] (rearrangement): broken C1–H4, O2–C3; formed C1–C3, O2–H4; activation energy 384 ± 3 kJ/mol   ΔE = +38 ± 3 kJ/mol

CC[C@H]1[C@@H]([NH2:3])C[C:2](C)=[C:1]1CC → CC[C@H]1[C@@H]2C[C@H:2](C)[C@@:1]1(CC)[NH:3]2 (rearrangement): broken N3–H4; formed C1–N3, C2–H4; activation energy 321 ± 9 kJ/mol   ΔE = +63 ± 3 kJ/mol

CCC1=C(C)[CH2:1][C@H:2]([NH2:3])[C@@H]1CC → CCC(=C(C)[CH3:1])C(CC)[CH:2]=[NH:3] (rearrangement): broken C1–C2, N3–H4; formed C1–H4; activation energy 418 ± 3 kJ/mol   ΔE = +60 ± 3 kJ/mol

CC(C)(S)C(C=[S:2])=[C:1]=O → CC(C)(S)C1=C[S:2][C:1]1=O (ring closure (ring of 4)): formed C1–S2; activation energy 24 ± 3 kJ/mol   ΔE = -10 ± 3 kJ/mol

CC(C)([SH:1])[C:2](C=S)=[C:3]=O → CC1(C)[S:1][C:3](=O)[CH:2]1C=S (rearrangement): broken S1–H4; formed S1–C3, C2–H4; activation energy 201 ± 3 kJ/mol   ΔE = -39 ± 3 kJ/mol

CC(C)(C(=C=O)[CH:2]=[S:3])[SH:1] → CC1(C)C(=C=O)[CH:2]([SH:3])[S:1]1 (rearrangement): broken S1–H4; formed S1–C2, S3–H4; activation energy 209 ± 3 kJ/mol   ΔE = +30 ± 3 kJ/mol

C[C:2](S)([CH3:1])[C:3](=C=O)C=[S:4] → C[C:2](S)=[CH2:1].O=C=[C:3]=C[SH:4] (fragmentation): broken C1–H5, C2–C3; formed S4–H5; activation energy 260 ± 3 kJ/mol   ΔE = +175 ± 3 kJ/mol

CC(C)(C(C=S)=[C:2]=[O:3])[SH:1] → CC1(C)C(C=S)=[C:2]([OH:3])[S:1]1 (rearrangement): broken S1–H4; formed S1–C2, O3–H4; activation energy 283 ± 3 kJ/mol   ΔE = -31 ± 3 kJ/mol

C[C:1](S)(C(C=S)=[C:3]=O)[CH3:2] → C/[C:1](S)=C(/C=S)[C:3](=O)[CH3:2] ([1,3] shift of a group): broken C1–C2; formed C2–C3; activation energy 297 ± 3 kJ/mol   ΔE = -9 ± 3 kJ/mol

C=CC(/C(C)=C\C=[O:2])=[CH2:1] → C=CC1=C(C)C=C[O:2][CH2:1]1 (ring closure (ring of 6)): formed C1–O2; activation energy 90 ± 2 kJ/mol   ΔE = -17 ± 2 kJ/mol

C=C([CH:1]=C)/[C:2](C)=C\C=[O:3] → C=C1[C:1](=C)[C:2]1(C)/C=C\[OH:3] (rearrangement): broken C1–H4; formed C1–C2, O3–H4; activation energy 297 ± 2 kJ/mol   ΔE = +158 ± 2 kJ/mol